Easiest reactions found, calculated (electronic energies, gas phase; reactants and products apart; ±0.6 kcal/mol)

reaction, barrier, reaction energy (kcal/mol)
O=C1C=C(c2ccco2)C(=O)O1.c1ccoc1>>O=C1OC(=O)[C@H]2C1=C1OC=C[C@H]1[C@H]1OC=C[C@@H]21  32.3  -7.6
NN.O=C1C=C(Cl)C(=O)O1>>NNC(=O)/C=C(/Cl)C(=O)O  17.6  -16.6
NN.O=C1C=C(Cl)C(=O)O1>>NNC(=O)/C(Cl)=C\C(=O)O  19.9  -18.6
NN.O=C1C=C(Cl)C(=O)O1>>NNC1(O)OC(=O)C=C1Cl  28.0  -12.7
NN.O=C1C=C(Cl)C(=O)O1>>NNC1C(=O)OC(O)=C1Cl  61.4  2.6
C/C(=C\O)C([SiH3])CO>>C=C/C(C)=C/O.O[SiH3]  38.2  -13.9
C/C(=C\O)C([SiH3])CO>>C[C@H](C=O)[C@H]([SiH3])CO  66.1  -6.0
C/C(=C\O)C([SiH3])CO>>C[C@H]1[C@@H]([SiH3])CO[C@@H]1O  66.3  -14.6
C/C(=C\O)C([SiH3])CO>>C=C([SiH3])/C(C)=C/O.O  66.3  9.8
C/C(=C\O)C([SiH3])CO>>C/C(=C\O)C[SiH3].C=O  89.0  18.8